[4+2] cycloaddition: 15 computed examples (electronic energies, gas phase; relative to separate molecules; closed-shell steps only; machine-learned potential)

(reaction energy; kJ/mol)
- C#CB(O)O.C=CC=C → OB(O)C1=CCC=CC1: -214 ± 3
- C#CS(C)=O.C=CC(=C)OC → C=CC1(OC)CC=[C-][S+](C)O1: -53 ± 3
- C#Cc1cccs1.Oc1ccccc1 → OC1=CC=C[C@H]2[C@H]3C=CSC3=C=C[C@@H]12: 134 ± 4
- C#CCC#N.c1c[nH]cn1 → C#CCC1=N[C@H]2C=N[C@@H]1N2: 83 ± 3
- C#CCC=C.c1ccncc1 → C=CCC1=C[C@H]2C=C[C@@H]1C=N2: -58 ± 3
- C#CC#N.c1ccncc1 → C1=C=N[C@H]2C=CC=N[C@H]2C=1: 230 ± 3
- C#COC(C)=O.C=C/C=C/OC → C#CO[C@]1(C)OCC=C[C@H]1OC: -37 ± 2
- C#CP(C)C.C=C/C=C/OC → COC1C=CCC(P(C)C)=C1: -209 ± 3
- C#COC.c1ccncc1 → COC1=C[C@H]2C=C[C@@H]1C=N2: -100 ± 3
- C#CC=O.C=P → C1=COCPC=1: -54 ± 2
- C#CCC#C.C=C/C=C\OC → C#CCC1=CC(OC)C=CC1: -244 ± 2
- C#CC#N.C1=CCC=C1 → N#CC1=C[C@H]2C=C[C@@H]1C2: -158 ± 3
- C#Cc1ccccc1.Nc1ccccc1 → NC1=CC=C[C@H]2C=C=C3C=CC=C[C@@H]3[C@@H]12: 164 ± 4
- C#Cc1ccc(C#N)cc1.C#N → N#CC1=CC2C=NC=C=C2C=C1: 127 ± 4
- C#CS(C)(=O)=O.O=CO → CS1(=O)=C=COC(O)O1: 83 ± 3